Computed activation energies (gas phase, electronic energies; relative to the pair in contact; ±2 kJ/mol)

CCC1[CH2:1][O:2]1.C[S-:3]>>CCC([CH2:1][S:3]C)[O-:2]
broken C1–O2; formed C1–S3
barrier 48 kJ/mol